Calculated start, saddle point and product (gas phase, no zero-point energy; machine-learned potential, ±0.7 kcal/mol)

O=NC(=C=C(Br)Br)PSCO → OCSPC1=NOC1=C(Br)Br (ring closure (ring of 4))

Start (Å)
O -2.874 -1.756 -1.702
N -2.012 -2.136 -0.949
C -0.937 -1.148 -0.705
C -1.095 0.122 -0.982
C -1.223 1.393 -1.217
Br -1.875 2.576 0.097
Br -0.735 2.151 -2.861
P 0.491 -1.875 0.193
S 1.925 -0.361 0.007
C 1.789 0.273 1.715
O 0.510 0.727 2.046
H 0.952 -2.647 -0.896
H 2.549 1.052 1.780
H 2.025 -0.528 2.409
H 0.273 1.458 1.469

Saddle point (Å), 25.4 kcal/mol above the start
O -2.221 -1.325 -2.311
N -1.808 -1.944 -1.254
C -0.744 -1.234 -0.854
C -0.918 -0.030 -1.541
C -1.109 1.256 -1.706
Br -1.065 2.486 -0.283
Br -1.460 1.957 -3.403
P 0.495 -1.829 0.342
S 1.784 -0.177 0.414
C 1.507 0.275 2.162
O 0.181 0.592 2.458
H 1.254 -2.551 -0.605
H 2.195 1.106 2.334
H 1.781 -0.563 2.797
H -0.108 1.282 1.852

Product (Å), -17.8 kcal/mol from the start
O -1.373 -1.031 -2.821
N -0.595 -2.012 -2.025
C -0.626 -1.246 -0.966
C -1.399 -0.241 -1.678
C -1.983 0.940 -1.503
Br -1.895 1.786 0.157
Br -2.899 1.769 -2.895
P 0.045 -1.580 0.679
S 1.874 -0.543 0.533
C 1.815 0.401 2.091
O 0.869 1.430 2.110
H 0.519 -2.848 0.277
H 2.837 0.770 2.207
H 1.576 -0.265 2.914
H 0.997 1.970 1.326

Changing bonds at start, saddle and product (Å; atoms numbered as listed): O1–C4 2.68, 1.99, 1.39


FC1=CN(CCl)OCC1 → C=C(F)/C=N/CCl.C=O (retro-[4+2] cycloaddition)

Start (Å)
F 1.908 -2.056 -0.671
C 0.900 -1.207 -0.396
C 1.124 0.101 -0.384
N 0.070 1.018 -0.151
C 0.420 2.183 0.573
Cl 1.144 1.878 2.208
O -1.015 0.404 0.540
C -1.461 -0.709 -0.223
C -0.428 -1.828 -0.170
H 2.086 0.536 -0.606
H 1.167 2.729 0.008
H -0.469 2.777 0.739
H -2.403 -1.004 0.232
H -1.636 -0.392 -1.253
H -0.626 -2.562 -0.954
H -0.457 -2.344 0.791

Saddle point (Å), 23.9 kcal/mol above the start
F 1.324 -2.390 0.513
C 0.776 -1.373 -0.151
C 1.250 -0.091 0.114
N 0.517 0.862 -0.401
C 0.707 2.221 -0.035
Cl 1.685 2.546 1.443
O -1.361 0.511 0.419
C -1.596 -0.774 0.349
C -0.495 -1.552 -0.743
H 2.032 0.075 0.849
H 1.212 2.736 -0.849
H -0.272 2.652 0.143
H -1.480 -1.343 1.280
H -2.523 -1.034 -0.176
H -0.648 -0.938 -1.623
H -0.807 -2.584 -0.848

Product (Å), -8.9 kcal/mol from the start
F 1.562 -2.586 0.508
C 0.870 -1.699 -0.228
C 1.160 -0.313 0.163
N 0.503 0.644 -0.345
C 0.750 2.001 0.011
Cl 2.025 2.305 1.245
O -2.299 1.380 1.086
C -2.210 0.240 0.699
C 0.042 -2.108 -1.181
H 1.949 -0.171 0.902
H 1.056 2.544 -0.877
H -0.167 2.426 0.410
H -1.840 -0.564 1.353
H -2.498 -0.050 -0.321
H -0.484 -1.365 -1.758
H -0.094 -3.158 -1.385

Bond lengths, start to saddle to product (Å; atoms in order): N4–O7 1.43, 2.08, 3.23; C8–C9 1.52, 1.74, 3.76


CC1OCNC(C)(C)C1=N → C=NC(C)(C)C(=N)C(C)O

Start (Å)
C 2.034 -1.425 -0.367
C 0.588 -1.615 0.080
O 0.446 -1.498 1.491
C 0.421 -0.151 1.925
N -0.685 0.599 1.401
C -0.710 0.658 -0.071
C 0.307 1.699 -0.543
C -2.104 1.113 -0.477
C -0.369 -0.707 -0.678
N -0.794 -1.152 -1.794
H 2.404 -0.423 -0.166
H 2.666 -2.138 0.160
H 2.107 -1.607 -1.438
H 0.287 -2.632 -0.160
H 1.352 0.353 1.653
H 0.347 -0.191 3.007
H -1.542 0.168 1.726
H 1.315 1.475 -0.202
H 0.024 2.672 -0.144
H 0.322 1.745 -1.631
H -2.165 1.322 -1.544
H -2.338 2.031 0.058
H -2.853 0.360 -0.231
H -1.407 -0.479 -2.250

Saddle point (Å), 63.4 kcal/mol above the start
C 1.849 -1.830 -0.239
C 0.383 -1.653 0.108
O 0.216 -1.449 1.521
C 0.554 0.260 1.860
N -0.664 0.644 1.423
C -0.710 0.774 -0.049
C 0.184 1.915 -0.537
C -2.159 1.079 -0.408
C -0.271 -0.539 -0.721
N -0.404 -0.809 -1.957
H 2.416 -0.916 -0.063
H 2.277 -2.626 0.368
H 1.937 -2.087 -1.293
H -0.149 -2.573 -0.139
H 1.471 0.463 1.311
H 0.676 0.169 2.931
H -0.758 -0.716 1.583
H 1.238 1.730 -0.335
H -0.109 2.835 -0.032
H 0.078 2.051 -1.613
H -2.294 1.203 -1.483
H -2.451 2.003 0.088
H -2.815 0.283 -0.061
H -0.840 -0.037 -2.459

Product (Å), 10.8 kcal/mol from the start
C 1.450 -2.225 0.356
C 0.003 -1.920 -0.015
O -0.836 -1.923 1.122
C 0.862 1.587 1.603
N 0.115 0.656 1.178
C -0.444 0.693 -0.183
C -0.010 1.889 -1.018
C -1.973 0.724 -0.028
C -0.060 -0.640 -0.848
N 0.228 -0.775 -2.080
H 1.860 -1.435 0.985
H 1.484 -3.162 0.909
H 2.059 -2.314 -0.542
H -0.367 -2.712 -0.664
H 1.152 2.459 1.021
H 1.241 1.513 2.616
H -0.554 -1.167 1.655
H 1.065 1.902 -1.197
H -0.297 2.815 -0.521
H -0.521 1.880 -1.979
H -2.437 0.701 -1.014
H -2.267 1.643 0.479
H -2.323 -0.129 0.544
H 0.223 0.115 -2.571

Changing bonds at start, saddle and product (Å; atoms numbered as listed): O3–C4 1.42, 1.78, 3.93; N5–H17 1.01, 1.37, 2.00; O3–H17 2.60, 1.22, 0.97